Calculated reactions (gas phase, no zero-point energy; reactants and products apart; ±0.5 kcal/mol)

CO[B:3]1C(C)=[CH:4]1.SP1C[O:1][CH2:2]1>>CO[B:3]1C(C)=[CH:4][CH2:2]P(S)C[O:1]1
broken O1-C2, B3-C4; formed O1-B3, C2-C4
ΔE = -99.3 kcal/mol; activation energy 43.6 kcal/mol

CO[B:3]1C=[C:4]1C.SP1C[O:1][CH2:2]1>>CO[B:3]1C=[C:4](C)[CH2:2]P(S)C[O:1]1
broken O1-C2, B3-C4; formed O1-B3, C2-C4
ΔE = -101.2 kcal/mol; activation energy 47.6 kcal/mol

CO[B:2]1C=[C:3]1C.SP1CO[CH2:1]1>>CO/[B:2]=C/[C@H:3](C)[C@H:1]1OCP1S
broken C1-H4, B2-C3; formed C1-C3, H4-C3
ΔE = -12.9 kcal/mol; activation energy 71.7 kcal/mol

N/C=[C:1](\C=C/[OH:3])[Br:2]>>NC=[C:1]=CC=[O:3].[BrH:2]
broken C1-Br2, O3-H4; formed Br2-H4
ΔE = 26.6 kcal/mol; activation energy 34.2 kcal/mol

N/[CH:1]=[C:2](\C=C/[OH:4])[Br:3]>>N[CH:1](/[CH:2]=C/C=[O:4])[Br:3]
broken C2-Br3, O4-H5; formed C1-Br3, C2-H5
ΔE = -5.6 kcal/mol; activation energy 36.8 kcal/mol

O/[CH:2]=C\C(Br)=C/[NH2:1]>>O[CH2:2]/C=C(/Br)C=[NH:1]
broken N1-H3; formed C2-H3
ΔE = 4.9 kcal/mol; activation energy 38.0 kcal/mol

N/[CH:1]=C(Br)\C=[CH:2]/O>>N[C@H:1]1C(Br)=C[C@@H:2]1O
formed C1-C2
ΔE = 14.4 kcal/mol; activation energy 62.3 kcal/mol